Calculated reaction energies (gas phase, no zero-point energy; reactants and products apart; closed-shell steps only)

reactant: CN(C)C.NCB(O)O
product: CN.CN(C)CB(O)O
reaction energy: 2 ± 3 kJ/mol

reactant: CN(C)C.NCB(O)O
product: CN(C)CO.NCBO
reaction energy: 210 ± 3 kJ/mol


reactant: NC[N+](=O)[O-].O
product: C=N.O.O=NO
reaction energy: 88 ± 2 kJ/mol


reactant: NCN
product: C=N.N
reaction energy: 65 ± 1 kJ/mol

reactant: NCN
product: N[C]N.[H][H]
reaction energy: 186 ± 1 kJ/mol


reactant: CS.C[Si](C)(C)/C=C/C=O
product: CSC(O)/C=C/[Si](C)(C)C
reaction energy: -52 ± 3 kJ/mol

reactant: CS.C[Si](C)(C)/C=C/C=O
product: CSC(C=O)C[Si](C)(C)C
reaction energy: -94 ± 3 kJ/mol

reactant: CS.C[Si](C)(C)/C=C/C=O
product: CSC(CC=O)[Si](C)(C)C
reaction energy: -82 ± 3 kJ/mol

reactant: CS.C[Si](C)(C)/C=C/C=O
product: CSO/C=C\C[Si](C)(C)C
reaction energy: 10 ± 3 kJ/mol

reactant: CS.C[Si](C)(C)/C=C/C=O
product: C[Si](C)(C)C(/C=C\O)CS
reaction energy: -56 ± 3 kJ/mol

reactant: CS.C[Si](C)(C)/C=C/C=O
product: C=C[Si](C)(C)C.CSC=O
reaction energy: -15 ± 3 kJ/mol

reactant: CS.C[Si](C)(C)/C=C/C=O
product: C[Si](C)(C)CC(C=O)CS
reaction energy: -85 ± 3 kJ/mol

reactant: CS.C[Si](C)(C)/C=C/C=O
product: C=CC=O.C[Si](C)(C)CS
reaction energy: 2 ± 3 kJ/mol


reactant: C=NC(=C)C(C)=C=S
product: C=NC1=C(C)C(=S)C1
reaction energy: -21 ± 2 kJ/mol

reactant: C=NC(=C)C(C)=C=S
product: CC(=C=S)C1=NCC1
reaction energy: -2 ± 2 kJ/mol

reactant: C=NC(=C)C(C)=C=S
product: C=C1N=CC(S)=C1C
reaction energy: -124 ± 2 kJ/mol

reactant: C=NC(=C)C(C)=C=S
product: C=C(C#[S+])C(=C)[N-]C
reaction energy: 188 ± 9 kJ/mol


reactant: C/C=C1/C=CC(CN)N1S
product: CCC1=[N+]([S-])C(CN)C=C1
reaction energy: -41 ± 3 kJ/mol

reactant: C/C=C1/C=CC(CN)N1S
product: C=CC1=NC(CN)C=C1.S
reaction energy: 9 ± 3 kJ/mol

reactant: C/C=C1/C=CC(CN)N1S
product: C/C=C1/CC=CN1S.C=N
reaction energy: 117 ± 3 kJ/mol


reactant: CC#C/C=C/C=O.S
product: CC(S)=C=CCC=O
reaction energy: -57 ± 2 kJ/mol

reactant: CC#C/C=C/C=O.S
product: CC=C=CC(S)C=O
reaction energy: -51 ± 2 kJ/mol

reactant: CC#C/C=C/C=O.S
product: C/C(S)=C\C=C\C=O
reaction energy: -144 ± 2 kJ/mol


reactant: C=C/C=C/OC.CC#CCN
product: COC1C=CCC(C)=C1CN
reaction energy: -217 ± 3 kJ/mol

reactant: C=C/C=C/OC.CC#CCN
product: C/C=C\C(CC#CCN)OC
reaction energy: -70 ± 3 kJ/mol